Lowest calculated barriers found (gas phase, electronic energies; reactants and products apart; closed-shell steps only)

From C=C[C@@](S)(CC)[Si@H](N)CN
→ CC[C@]1(S)[C@@H](C)[C@H](N)[Si@H]1N: Ea = 222 ± 3 kJ/mol; ΔE -22 ± 3 kJ/mol
→ CC[C@]1(S)CCNC[Si@H]1N: Ea = 236 ± 3 kJ/mol; ΔE -59 ± 3 kJ/mol
→ C=C=C(CC)[SiH](N)CN.S: Ea = 300 ± 3 kJ/mol; ΔE 115 ± 3 kJ/mol  (loss of hydrogen sulfide)
→ C[C@H]1CC[C@@]1(S)[Si@H](N)CN: Ea = 411 ± 3 kJ/mol; ΔE 4 ± 3 kJ/mol


From FC(F)C=C=Cc1cccs1
→ FC(F)C#C/C=C1\CC=CS1: Ea = 245 ± 3 kJ/mol; ΔE 87 ± 3 kJ/mol  ([1,5] hydrogen shift)
→ FC(F)C1=CC=C2SC=CC21: Ea = 295 ± 3 kJ/mol; ΔE -24 ± 3 kJ/mol
→ FC(F)=C/C=C/c1cccs1: Ea = 300 ± 3 kJ/mol; ΔE -51 ± 3 kJ/mol  ([1,3] hydrogen shift)
→ FC(F)/C=C1\C=C2C=CC1S2: Ea = 380 ± 3 kJ/mol; ΔE 282 ± 3 kJ/mol  (ring closure (ring of 5))
→ FC(F)C#C[C@@H]1[C@H]2C=CS[C@@H]12: Ea = 438 ± 9 kJ/mol; ΔE 133 ± 3 kJ/mol
→ FC(F)/C=C1/[C@H]2[CH-][S+]=C3[C@H]2[C@@H]31: Ea = 450 ± 4 kJ/mol; ΔE 363 ± 4 kJ/mol


From CCC(O)(F)SC
→ CCC(=O)SC.F: Ea = 155 ± 2 kJ/mol; ΔE -4 ± 2 kJ/mol  (loss of hydrogen fluoride)
→ CCC(=O)F.CS: Ea = 180 ± 2 kJ/mol; ΔE 12 ± 2 kJ/mol  (loss of methanethiol)
→ C/C=C(\O)SC.F: Ea = 215 ± 2 kJ/mol; ΔE 77 ± 2 kJ/mol  (loss of hydrogen fluoride)
→ C/C=C(/O)SC.F: Ea = 220 ± 2 kJ/mol; ΔE 82 ± 2 kJ/mol  (loss of hydrogen fluoride)
→ C/C=C(/F)SC.O: Ea = 339 ± 2 kJ/mol; ΔE 101 ± 2 kJ/mol  (loss of water)
→ CC.CSC(=O)F: Ea = 363 ± 2 kJ/mol; ΔE 10 ± 2 kJ/mol  (loss of ethane)


From C[C@@H]1C[C@H]1BNNC=N
→ C[C@@H]1C[C@H]1BN/N=C/N: Ea = 195 ± 3 kJ/mol; ΔE -14 ± 3 kJ/mol  ([1,3] hydrogen shift)
→ C[C@@H]1C[C@H]1BN.N=C=N: Ea = 409 ± 9 kJ/mol; ΔE -49 ± 3 kJ/mol


From C#CC(O)[BH-](C)/[S+]=C(\O)CC=C
→ C=C/C=C(\O)SBC.C=C=CO: Ea = 182 ± 4 kJ/mol; ΔE 47 ± 4 kJ/mol
→ C#C.C=CC/C(O)=[S+]/[BH-](C)C=O: Ea = 367 ± 4 kJ/mol; ΔE 59 ± 4 kJ/mol  (loss of acetylene)


From CC(=O)[C@@]1(Br)ON[C@@H]1C
→ C/C([O-])=C(/Br)C(C)[NH+]=O: Ea = 192 ± 9 kJ/mol; ΔE 97 ± 9 kJ/mol  (ring opening)
→ CC(=O)[NH+]1O[C-](Br)C1C: Ea = 315 ± 3 kJ/mol; ΔE 270 ± 3 kJ/mol
→ C[C@H]1NOC(=O)[C@@]1(C)Br: Ea = 423 ± 3 kJ/mol; ΔE -135 ± 3 kJ/mol


From COC(OC)N1CC=CC=N1
→ C=C/C=C\N=N\C(OC)OC: Ea = 157 ± 3 kJ/mol; ΔE 84 ± 3 kJ/mol  (ring opening)
→ COC(OC)[N+]1=NCC=C[CH-]1: Ea = 191 ± 3 kJ/mol; ΔE 74 ± 3 kJ/mol  (hydrogen shift)
→ COC(OC)N1C=CC=CN1: Ea = 234 ± 3 kJ/mol; ΔE 52 ± 3 kJ/mol  ([1,5] hydrogen shift)
→ COC(OC)[N+]1=CCC=C[N-]1: Ea = 269 ± 3 kJ/mol; ΔE 67 ± 3 kJ/mol  ([1,2] hydrogen shift)
→ C=CC/C=N\N=C(OC)OC: Ea = 339 ± 3 kJ/mol; ΔE 35 ± 3 kJ/mol


From C=C=NOC(=O)C(O)CC
→ CCC(O)C(=O)OCC#N: Ea = 88 ± 3 kJ/mol; ΔE -247 ± 3 kJ/mol  ([3,3] sigmatropic shift)
→ C=C(N=O)C(=O)C(O)CC: Ea = 269 ± 4 kJ/mol; ΔE 32 ± 3 kJ/mol  ([1,3] shift of a group)
→ C=C=NOC(=O)/C=C\C.O: Ea = 315 ± 3 kJ/mol; ΔE 53 ± 3 kJ/mol  (loss of water)


From O=CC=C=CCc1ccccc1
→ O=C/C=C1\C=CC2=CC=CC1C2: Ea = 442 ± 9 kJ/mol; ΔE 113 ± 2 kJ/mol


From C[C@@]1(N)CS[C@@]12CC2=O
→ CC(=N)CSC1=C(O)C1: Ea = 139 ± 3 kJ/mol; ΔE 57 ± 3 kJ/mol
→ C=C1C(=O)SCC1(C)N: Ea = 157 ± 3 kJ/mol; ΔE -201 ± 3 kJ/mol


From C=C(C)[SiH2]O.P[C@@H]1C[C@@H]2O[C@H]12
→ C=C(C)[Si@@H](O)O[C@H]1C[C@@H](P)C1: Ea = 220 ± 3 kJ/mol; ΔE -318 ± 3 kJ/mol
→ C[C@H](C[C@]12C[C@@H](P)[C@H]1O2)[SiH2]O: Ea = 369 ± 4 kJ/mol; ΔE -109 ± 3 kJ/mol  (addition)


From C=C(CCC)C(=N)OCS
→ C=C(CCC)C(=[NH2+])OC[S-]: Ea = 67 ± 3 kJ/mol; ΔE 62 ± 3 kJ/mol  ([1,5] hydrogen shift)
→ C=C(CCC)C(=N)O.C=S: Ea = 216 ± 3 kJ/mol; ΔE 75 ± 3 kJ/mol
→ CCCC1CSCOC1=N: Ea = 271 ± 3 kJ/mol; ΔE -47 ± 3 kJ/mol
→ C=C(C#N)CCC.OCS: Ea = 278 ± 3 kJ/mol; ΔE 47 ± 3 kJ/mol